O=C1C=C(C(=O)O)C(=O)N1 with 6 partners: lowest computed barriers found (gas phase, no zero-point energy; relative to separate molecules; from a machine-learned potential)

- 1,3-butadiene → C=C[C@@H]1C[C@@H]2C(=O)NC(=O)C2=C(O)O1 (barrier 0.96 ± 0.10 eV, reaction energy -0.97 ± 0.04 eV)
- acetic acid → CC(=O)O[C@@H]1C(=O)NC(=O)[C@H]1C(=O)O (barrier 1.08 ± 0.04 eV, reaction energy -0.55 ± 0.04 eV)
- hydrogen cyanide → N=COC(=O)C1=CC(=O)NC1=O (barrier 1.13 ± 0.04 eV, reaction energy 0.03 ± 0.04 eV)
- 1-methoxybutadiene → CO[C@@H]1C=CC[C@@]2(C=C(C(=O)O)C(=O)N2)O1 (barrier 1.23 ± 0.05 eV, reaction energy -0.67 ± 0.05 eV)
- nitrone → CN(O)CC1=C(C(=O)O)C(=O)NC1=O (barrier 1.33 ± 0.04 eV, reaction energy -1.05 ± 0.04 eV)
- hydroxylamine → O=C(O)C1=CC(O)(NO)NC1=O (barrier 1.56 ± 0.04 eV, reaction energy -0.04 ± 0.04 eV)